Easiest reactions found, calculated (gas phase, electronic energies; products in contact; ±1.1 kJ/mol)

{
 "reactant": "C=C(C)CC=[OH+]",
 "reactions_kj_mol": [
  {
   "product": "C=C1CC([OH2+])C1",
   "reaction_energy": 93,
   "barrier": 141
  },
  {
   "product": "C#CC.C=C[OH2+]",
   "reaction_energy": 190,
   "barrier": 212
  },
  {
   "product": "C=C=C.C=C[OH2+]",
   "reaction_energy": 209,
   "barrier": 223
  }
 ]
}